Calculated barriers (electronic energies, gas phase; relative to separate molecules; ±0.8 kcal/mol)

# C=C(C)C=C=N.CC/C=N/N

| product | barrier (kcal/mol) |
|---|---|
| CCC1C(=N)C=C(C)CN1N | 25 |